Lowest calculated barriers found (gas phase, no zero-point energy; products apart; closed-shell steps only)

Start: O=C1C=NC12COC2

| product | barrier (kJ/mol) | reaction energy (kJ/mol) | kind |
|---|---|---|---|
| O=C=CN=C1COC1 | 138 ± 2 | -4 ± 2 | ring opening |
| C#N.O=C=C1COC1 | 178 ± 9 | 40 ± 2 | retro-[2+2] cycloaddition |
| [C-]#[N+]C1(C=O)COC1 | 252 ± 3 | -3 ± 2 |  |
| C=C1N=CC1=O.C=O | 260 ± 9 | 39 ± 2 | retro-[2+2] cycloaddition |

---

Start: COC[C@@H]1C[C@H]1/C=C\C(C)=O

| product | barrier (kJ/mol) | reaction energy (kJ/mol) | kind |
|---|---|---|---|
| C=C(/C=C\CC(C)=O)COC | 247 ± 9 | -15 ± 2 |  |

---

Start: CC(=O)O/C=C1/C=CC=[O+]1

| product | barrier (kJ/mol) | reaction energy (kJ/mol) | kind |
|---|---|---|---|
| C=C(O)O/C=C1/C=CC=[O+]1 | 343 ± 2 | 89 ± 2 | [1,3] hydrogen shift |
| CC(=O)/[O+]=C/C=C=CC=O | 379 ± 2 | 173 ± 2 |  |

---

Start: CC#C[C@@H]1C[C@@H]1/C=C/C

| product | barrier (kJ/mol) | reaction energy (kJ/mol) | kind |
|---|---|---|---|
| CC=C=CCC=C=CC | 213 ± 2 | 38 ± 2 |  |

---

Start: CC1(C)CC(Br)C1

| product | barrier (kJ/mol) | reaction energy (kJ/mol) | kind |
|---|---|---|---|
| Br.CC1(C)C=CC1 | 240 ± 2 | 112 ± 2 | loss of hydrogen bromide |
| CC1(C)CC1CBr | 251 ± 2 | 15 ± 2 |  |
| CC1(C)CCC1Br | 299 ± 2 | -4 ± 2 |  |
| CC(C)(C)/C=C/Br | 338 ± 9 | -2 ± 2 |  |

---

Start: C=C[C@@H]1C[C@H]1COC

| product | barrier (kJ/mol) | reaction energy (kJ/mol) | kind |
|---|---|---|---|
| COCC1CC=CC1 | 228 ± 8 | -101 ± 1 | [1,3] shift of a group |
| C/C=C\C=C\COC | 255 ± 1 | -45 ± 1 |  |

---

Start: CO[C@@H]1C[C@H]1/C=C/C(F)(F)F

| product | barrier (kJ/mol) | reaction energy (kJ/mol) | kind |
|---|---|---|---|
| C=C(/C=C\CC(F)(F)F)OC | 256 ± 3 | -65 ± 3 |  |
| CCC(C=O)/C=C/C(F)(F)F | 324 ± 9 | -108 ± 3 |  |
| CO[C@@H]1C[C@H]1C=C=C(F)F.F | 355 ± 3 | 197 ± 3 | loss of hydrogen fluoride |
| COC1C/C1=C\C=C(F)F.F | 388 ± 3 | 156 ± 3 | loss of hydrogen fluoride |
| C=C(C/C=C/C(F)(F)F)OC | 414 ± 9 | -52 ± 3 |  |

---

Start: CC[C@@](C)(CN)[C@H]1CO1

| product | barrier (kJ/mol) | reaction energy (kJ/mol) | kind |
|---|---|---|---|
| CC[C@@]1(C)CNC[C@H]1O | 235 ± 3 | -97 ± 3 |  |
| CCC(C)(CN)C(C)=O | 246 ± 9 | -122 ± 3 |  |
| CCC(C)(CN)CC=O | 254 ± 9 | -91 ± 3 |  |
| CC[C@@](C)(CN)[C@H]1[CH-][OH+]1 | 302 ± 3 | 273 ± 3 | [1,2] hydrogen shift |
| C=N.CC[C@H](C)[C@H]1CO1 | 426 ± 3 | 91 ± 3 |  |